Calculated reaction path (gas phase, no zero-point energy; ±3 kJ/mol)

BrC1C=CCC1.[BH4-] → B.C1=CCCC1.[Br-] (loss of bromide)

Reactant (Å):
C 0.62 -0.52 1.27
C 0.41 0.65 1.88
C 0.61 1.78 0.94
C 0.69 1.12 -0.44
C 1.02 -0.35 -0.17
Br 2.34 2.71 1.40
H 0.52 -1.49 1.74
H 0.14 0.79 2.91
H -0.09 2.60 1.01
H -0.32 1.15 -0.87
H 1.38 1.62 -1.11
H 2.09 -0.57 -0.29
H 0.45 -1.01 -0.82
B -1.94 -1.50 -1.46
H -1.75 -1.83 -0.28
H -3.01 -1.95 -1.85
H -1.02 -1.93 -2.16
H -1.96 -0.26 -1.53

Transition state (Å), 55 kJ/mol above it:
C 0.35 -0.35 0.64
C 0.09 0.85 1.29
C 0.29 1.92 0.40
C 0.46 1.36 -0.98
C 0.95 -0.06 -0.71
Br 2.53 2.90 0.79
H 0.46 -1.30 1.13
H -0.20 0.95 2.32
H -0.08 2.92 0.57
H -0.54 1.31 -1.44
H 1.11 1.96 -1.61
H 2.03 -0.04 -0.59
H 0.66 -0.80 -1.45
B -1.61 -2.17 -0.04
H -1.62 -2.60 1.10
H -2.72 -2.11 -0.54
H -0.80 -2.75 -0.75
H -1.19 -0.97 0.04

Product (Å), at -65 kJ/mol:
C 0.13 -0.50 0.35
C -0.43 0.63 1.16
C -0.35 1.78 0.48
C 0.26 1.62 -0.88
C 0.83 0.19 -0.83
Br 3.85 2.29 -0.65
H 0.76 -1.19 0.90
H -0.84 0.51 2.15
H -0.69 2.74 0.86
H -0.50 1.75 -1.66
H 1.07 2.33 -1.06
H 1.89 0.27 -0.62
H 0.71 -0.36 -1.77
B -1.39 -2.40 0.44
H -1.45 -2.23 1.62
H -2.34 -2.12 -0.22
H -0.60 -3.19 0.01
H -0.75 -1.08 -0.09

Bond lengths, start to saddle to product (Å; atoms in order): C3–Br6 2.02, 2.47, 4.38; B14–H18 1.24, 1.28, 1.56; C1–H18 3.81, 1.76, 1.13